Computed reactions and their energies (gas phase, no zero-point energy; products apart; closed-shell steps only; from a machine-learned potential, ±0.7 kcal/mol)

reaction, reaction energy (kcal/mol)
COCc1ccc(CC(=O)O)cc1>>COCc1ccc(C)cc1.O=C=O  -6
COCc1ccc(CC(=O)O)cc1>>C.O=Cc1ccc(CC(=O)O)cc1  -5
COc1ccc(SC)cc1>>CO[C@H]1C=C[C@@]2(C=C1)CS2  +32
CS(=O)c1ccc(F)cc1>>[CH2-][S+](O)c1ccc(F)cc1  +29
CS(=O)c1ccc(F)cc1>>C[S+]1OC2(F)C=C[C-]1C=C2  +74
CS(=O)c1ccc(F)cc1>>CSC1=CC=C(F)C1C=O  +15
CS(=O)c1ccc(F)cc1>>[CH2-][S+]1OC2CC(F)=CC=C21  +62